Calculated barriers (electronic energies, gas phase; from a machine-learned potential)

reaction, barrier (kcal/mol)
O=C/C(P)=C1\CN1 -> N=C1COC=C1P | 26 ± 1
O=C/C(P)=C1\CN1 -> CC(=N)C(P)=C=O | 40 ± 1
O=C/C(P)=C1\CN1 -> C=C(N)C(=P)C=O | 44 ± 2
O=C/C(P)=C1\CN1 -> CN=C=C(P)C=O | 49 ± 1
O=C/C(P)=C1\CN1 -> OC1P/C1=C1/CN1 | 52 ± 2
O=C/C(P)=C1\CN1 -> C=N/C=C(\P)C=O | 66 ± 1
BC1CCN1 -> [BH2-]1C=[NH+]CC1 | 16 ± 1
BC1CCN1 -> [BH3-]C1C=[NH+]C1 | 29 ± 1
C=N/C=C1/OCC=C1NC -> C=CC(=[NH+]\C)/C([O-])=C\N=C | 37 ± 1
C=N/C=C1/OCC=C1NC -> CN1CNC=C2OCC=C21 | 55 ± 1
C=N/C=C1/OCC=C1NC -> C=NCc1occc1NC | 76 ± 1